[3,3] sigmatropic shift, calculated barrier and reaction energy (electronic energies, gas phase; closed-shell steps only; ±0.7 kcal/mol)

barrier, reaction energy in kcal/mol
C=C1COC(=C)C(C)(N)O1>>C/C(N)=C1/CCC(=O)CO1  33.0  -16.6
C=C1N=CSC1C=C=N>>C=C1C=CC(=N)N1C=S  38.6  -23.8
C=N[C@H](O)[C@]1(C)CC1=C>>CC1=C(CC/N=C/O)C1  39.2  0.0
C/C=C\C(N=O)OC=S>>CC(/C=C\N=O)SC=O  39.3  -13.2
C=C1COC(=C)C(C)(N)O1>>C=C1CCC(=O)C(C)(N)O1  41.4  -22.0
C=CC1(CC)COON1C=O>>CC/C1=C/CO/C=N/OOC1  46.2  29.8